Computed reactions, easiest found (gas phase, electronic energies; products apart; from a machine-learned potential)

Reactions of CC(F)(CCl)C1=NCOCN1

| product | barrier (kcal/mol) | reaction energy (kcal/mol) |
|---|---|---|
| C=NC(=N)C(C)(F)CCl.C=O | 40.8 ± 0.8 | 33.7 ± 0.8 |
| C=N/C(=N\CO)C(C)(F)CCl | 67.9 ± 0.8 | 20.0 ± 0.8 |

---

Reactions of C[C@H]1C[C@@]2(NO2)O1

| product | barrier (kcal/mol) | reaction energy (kcal/mol) |
|---|---|---|
| CC1CC(=O)NO1 | 39.6 ± 2.1 | -37.9 ± 0.5 |